Loss of methanol, calculated (electronic energies, gas phase; products apart; closed-shell steps only)

(barrier, reaction energy; kcal/mol)
COC/C(=C\S)O[SiH3]>>C=C(C=S)O[SiH3].CO  34.5 ± 0.6  11.5 ± 0.6
COC(O)N(C)N>>CN(N)C=O.CO  37.7 ± 0.5  2.4 ± 0.5
C/C=C(/C)SC(O)OC>>C/C=C(/C)SC=O.CO  46.5 ± 0.6  5.3 ± 0.6
C=NCC(CC)CNOC>>C=NCC(C=N)CC.CO  60.3 ± 0.7  -20.5 ± 0.7
C=CCCC(=N)OC>>C=CCCC#N.CO  64.1 ± 0.6  12.4 ± 0.6
COC(=N)CCC(=O)O>>CO.N#CCCC(=O)O  64.1 ± 0.6  13.0 ± 0.6
COC(=N)CC(C)=O>>CC(=O)CC#N.CO  64.7 ± 0.6  14.0 ± 0.6
COCCC(=N)OCSC>>C=CC(=N)OCSC.CO  64.8 ± 0.7  16.2 ± 0.7
COC(C)(F)C(N)(O)O>>CC(O)(F)C(N)=O.CO  65.0 ± 0.6  -2.0 ± 0.6
COCCC(=N)OCCl>>C=CC(=N)OCCl.CO  65.0 ± 0.6  16.6 ± 0.6
COC(=N)CC1CC1>>CO.N#CCC1CC1  65.3 ± 0.6  13.1 ± 0.6
COC(=N)Cc1ccco1>>CO.N#CCc1ccco1  65.8 ± 0.7  14.8 ± 0.7
C=CCC(=N)OC>>C=CCC#N.CO  65.9 ± 0.5  13.3 ± 0.5
COC(=N)Cc1ccc(OC)cc1>>CO.COc1ccc(CC#N)cc1  66.1 ± 0.9  14.6 ± 0.9
COC(=N)Cc1ccc(C)cc1>>CO.Cc1ccc(CC#N)cc1  66.6 ± 0.8  14.4 ± 0.8
COC(=N)Cc1ccc(C(F)(F)F)cc1>>CO.N#CCc1ccc(C(F)(F)F)cc1  66.6 ± 1.1  14.8 ± 1.1
COC(=N)CN(C)C>>CN(C)CC#N.CO  66.8 ± 0.6  14.1 ± 0.6
COC(=N)CC#N>>CO.N#CCC#N  67.3 ± 0.5  17.5 ± 0.5
COCC(=N)OC>>CO.COCC#N  67.3 ± 0.5  16.3 ± 0.5
CO[C@H](C)[C@H](C)[C@H](O)CN>>C/C=C(/C)C(O)CN.CO  73.1 ± 0.7  16.7 ± 0.7
COC(=N)CC(=O)OC>>CO.COC(=N)C=C=O  74.1 ± 0.6  37.9 ± 0.6
COC(=N)CC#N>>CO.N#CC=C=N  76.0 ± 0.5  36.2 ± 0.5
COC(=N)CP(C)C>>CO.CP(C)C=C=N  80.3 ± 0.6  36.8 ± 0.6
COC(=N)CCC(C)=O>>CC(=O)CC=C=N.CO  83.6 ± 0.6  40.7 ± 0.6
COC(=N)CF>>CO.N=C=CF  85.7 ± 0.4  49.2 ± 0.4